Computed reactant, transition state and product (gas phase, electronic energies; ±0.7 kcal/mol)

C=C/C=C\S(C)(=O)=O.[Br-] → C=C/C=C\S(=O)[O-].CBr (substitution at carbon)

Reactant (Å):
C 1.576 -0.767 2.136
C 0.704 -1.640 1.623
C 0.182 -1.626 0.257
C -0.126 -0.586 -0.528
S -0.052 1.111 -0.074
C -1.037 1.836 -1.338
O 1.302 1.586 -0.225
O -0.703 1.330 1.192
H 1.908 -0.863 3.160
H 1.967 0.054 1.552
H 0.369 -2.467 2.240
H 0.011 -2.600 -0.191
H -0.484 -0.733 -1.551
H -0.980 2.909 -1.170
H -2.055 1.471 -1.238
H -0.652 1.545 -2.313
Br -1.483 -0.734 -3.825

Transition state (Å), 43 kcal/mol above it:
C 1.493 -0.264 2.525
C 0.921 -1.405 2.125
C 0.482 -1.722 0.766
C 0.126 -0.890 -0.226
S -0.061 0.916 -0.245
C -1.318 1.237 -2.349
O 1.330 1.417 -0.309
O -0.779 1.259 0.994
H 1.783 -0.140 3.560
H 1.675 0.552 1.839
H 0.788 -2.203 2.849
H 0.446 -2.785 0.538
H -0.138 -1.323 -1.187
H -1.384 2.272 -2.072
H -2.025 0.542 -1.940
H -0.423 0.880 -2.822
Br -2.467 1.478 -4.340

Product (Å), at 34 kcal/mol:
C 1.511 -0.341 2.737
C 0.976 -1.491 2.309
C 0.523 -1.781 0.950
C 0.173 -0.927 -0.029
S -0.007 0.903 -0.075
C -1.546 1.407 -2.996
O 1.418 1.350 -0.137
O -0.657 1.243 1.218
H 1.805 -0.238 3.773
H 1.649 0.501 2.073
H 0.880 -2.313 3.012
H 0.474 -2.841 0.708
H -0.100 -1.360 -0.990
H -1.515 2.389 -2.546
H -2.108 0.716 -2.385
H -0.551 1.039 -3.199
Br -2.478 1.569 -4.714

Changing bonds at start, saddle and product (Å; atoms numbered as listed): S5–C6 1.76, 2.47, 3.34; C6–Br17 3.60, 2.31, 1.96


CO/C(=C/C(C)N)CCl → CO/C(=[C-]/C(C)[NH3+])CCl ([1,3] hydrogen shift)

Reactant (Å):
C -0.413 -1.742 2.352
O 0.652 -0.829 2.175
C 0.661 -0.122 1.011
C -0.303 -0.151 0.082
C -0.270 0.559 -1.238
C -1.457 1.500 -1.383
N -0.361 -0.463 -2.287
C 1.917 0.673 0.931
Cl 3.278 -0.335 0.329
H -0.219 -2.254 3.288
H -0.442 -2.463 1.533
H -1.370 -1.222 2.409
H -1.176 -0.771 0.230
H 0.650 1.146 -1.322
H -2.387 0.945 -1.262
H -1.462 1.958 -2.374
H -1.418 2.292 -0.639
H 0.456 -1.061 -2.255
H -0.373 -0.024 -3.200
H 1.833 1.516 0.259
H 2.204 1.012 1.921

Transition state (Å), 66 kcal/mol above it:
C -0.485 -1.765 2.384
O 0.503 -0.757 2.307
C 0.552 -0.084 1.112
C -0.284 -0.287 0.089
C -0.079 0.443 -1.217
C -0.975 1.653 -1.393
N -0.607 -0.680 -2.108
C 1.689 0.883 1.148
Cl 3.224 0.124 0.563
H -0.400 -2.192 3.378
H -0.316 -2.530 1.624
H -1.479 -1.345 2.228
H -1.020 -1.128 -1.121
H 0.949 0.659 -1.520
H -1.999 1.394 -1.127
H -0.949 2.046 -2.412
H -0.649 2.439 -0.714
H 0.140 -1.266 -2.462
H -1.226 -0.397 -2.860
H 1.524 1.737 0.502
H 1.890 1.216 2.161

Product (Å), at 63 kcal/mol:
C -0.382 -1.703 2.504
O 0.593 -0.695 2.332
C 0.570 -0.069 1.104
C -0.337 -0.313 0.150
C -0.163 0.414 -1.132
C -1.113 1.581 -1.327
N -0.566 -0.665 -2.153
C 1.717 0.889 1.054
Cl 3.195 0.130 0.322
H -0.231 -2.094 3.508
H -0.257 -2.494 1.763
H -1.387 -1.297 2.394
H -1.388 -1.087 -1.702
H 0.856 0.689 -1.433
H -2.127 1.283 -1.060
H -1.099 1.973 -2.347
H -0.818 2.382 -0.652
H 0.154 -1.385 -2.146
H -0.739 -0.338 -3.102
H 1.509 1.757 0.437
H 2.011 1.206 2.049

Changing bonds at start, saddle and product (Å; atoms numbered as listed): C4–H13 1.08, 1.65, 2.27; N7–H13 2.66, 1.16, 1.03


C=C(C)SON(C)OO → C=C(C)[S+]=O.CNO[O-]

Reactant (Å):
C 2.581 -1.071 -0.500
C 1.287 -0.950 -0.814
C 0.765 -0.368 -2.088
S 0.135 -1.696 0.279
O -1.165 -0.670 0.217
N -1.084 0.389 1.216
C -2.435 0.430 1.781
O -1.013 1.591 0.501
O 0.382 1.845 0.252
H 3.345 -0.798 -1.214
H 2.894 -1.469 0.456
H 0.070 0.441 -1.874
H 1.587 0.025 -2.682
H 0.231 -1.124 -2.663
H -2.594 -0.518 2.284
H -2.471 1.246 2.495
H -3.181 0.569 0.999
H 0.702 2.016 1.149

Transition state (Å), 39 kcal/mol above it:
C 2.591 -0.702 -0.679
C 1.284 -0.825 -0.928
C 0.595 -0.410 -2.186
S 0.369 -1.680 0.296
O -1.091 -0.849 0.371
N -1.013 0.382 1.095
C -2.281 0.544 1.807
O -0.750 1.458 0.264
O 0.547 1.822 0.905
H 3.262 -0.349 -1.449
H 3.007 -0.951 0.286
H -0.125 0.377 -1.964
H 1.324 -0.022 -2.893
H 0.060 -1.245 -2.637
H -2.405 -0.299 2.478
H -2.214 1.482 2.347
H -3.078 0.576 1.070
H -0.046 0.580 1.607

Product (Å), at 9 kcal/mol:
C 2.462 -1.082 -0.734
C 1.131 -1.117 -0.909
C 0.360 -0.373 -1.946
S 0.231 -2.134 0.191
O -1.218 -2.006 -0.131
N -0.519 0.929 1.274
C -1.893 0.576 1.613
O -0.597 2.110 0.423
O 0.273 3.001 0.779
H 3.089 -0.482 -1.376
H 2.938 -1.648 0.056
H -0.305 0.349 -1.476
H 1.043 0.151 -2.612
H -0.262 -1.055 -2.526
H -1.835 -0.286 2.272
H -2.431 1.388 2.103
H -2.408 0.266 0.710
H -0.022 1.301 2.081

Bond lengths, start to saddle to product (Å; atoms in order): O5–N6 1.46, 1.43, 3.33; O9–H18 0.97, 1.54, 2.16; N6–H18 2.42, 1.11, 1.02